Lowest calculated barriers found (electronic energies, gas phase; products apart; machine-learned potential, ±0.6 kcal/mol)

{"reactant": "C[C@@]1(N)C=CC[C@H]1O", "reactions_kcal_mol": [{"product": "CC1=CC=CC1O.N", "barrier": 53.5, "reaction_energy": 14.7, "type": "loss of ammonia"}, {"product": "CC1(N)C=CC=C1.O", "barrier": 69.2, "reaction_energy": 12.3, "type": "loss of water"}, {"product": "CC1=C[C@H](N)C[C@H]1O", "barrier": 70.1, "reaction_energy": -0.5, "type": "[1,3] shift of a group"}, {"product": "C=C1C=CCC1O.N", "barrier": 70.6, "reaction_energy": 14.2, "type": "loss of ammonia"}, {"product": "C=CCC(C)(N)C=O", "barrier": 72.0, "reaction_energy": 7.3}, {"product": "C/C(N)=C/CCC=O", "barrier": 77.2, "reaction_energy": 2.6}, {"product": "C[C@@]12N[C@@H]1CC[C@H]2O", "barrier": 78.7, "reaction_energy": 8.3}]}